[R][SiH2]Cl with isoprene (addition): calculated barriers against R (electronic energies, gas phase; relative to separate molecules; lowest routes found; ±0.7 kcal/mol)

R = acetoxy: C=CC(=C)C.CC(=O)O[SiH2]Cl → CC(=O)O[SiH](Cl)CC=C(C)C

barrier, reaction energy (kcal/mol)
R = methoxymethyl, 31, -33
R = 2-hydroxyethyl, 30, -33
R = dihydroxyboryl, 32, -32
R = acetoxy, 29, -34
R = cyclopropyl, 33, -33
R = vinyl, 31, -32
R = carbamoyl, 28, -34
R = chloro, 28, -34
R = acetamido, 30, -34
R = H, 30, -32
R = chloromethyl, 30, -33
R = methoxy, 32, -33
R = formyl, 29, -34
R = 4-aminophenyl, 30, -34